Lowest calculated barriers found (gas phase, no zero-point energy; reactants and products apart; closed-shell steps only)

O=NC#COC1CCNC1

| product | barrier (kcal/mol) | reaction energy (kcal/mol) | kind |
|---|---|---|---|
| C1=CNCC1.O=C=CN=O | 26.8 ± 0.7 | -26.1 ± 0.7 |  |
| O=[N+]=C=C([O-])C1CCNC1 | 53.0 ± 2.1 | -53.4 ± 0.7 | [1,2] shift of a group |

C1=CC2(CN2)O1.FC1=C(Cl)S1

| product | barrier (kcal/mol) | reaction energy (kcal/mol) | kind |
|---|---|---|---|
| F[C-]1[S+]2C3C(OC34CN4)C12Cl | 8.7 ± 0.8 | -25.9 ± 0.8 | [2+2] cycloaddition |

O=c1oc2nn1NCN2

| product | barrier (kcal/mol) | reaction energy (kcal/mol) | kind |
|---|---|---|---|
| C=N.N=C1N=NC(=O)O1 | 6.0 ± 0.6 | -46.6 ± 0.7 | retro-[4+2] cycloaddition |

CO[C@](C)(O)[C@H](S)CN

| product | barrier (kcal/mol) | reaction energy (kcal/mol) | kind |
|---|---|---|---|
| CC(=O)C(S)CN.CO | 42.0 ± 0.6 | 7.7 ± 0.6 | loss of methanol |
| COC(C)(O)[C-](S)C[NH3+] | 61.8 ± 0.6 | 52.4 ± 0.7 | [1,3] hydrogen shift |
| COC(C)(O)/C=C\N.S | 66.2 ± 0.6 | 13.4 ± 0.6 | loss of hydrogen sulfide |
| COC(=O)C(C)CN.S | 71.5 ± 0.6 | -7.4 ± 0.6 | loss of hydrogen sulfide |
| COC(C)=O.NCCS | 78.8 ± 0.6 | -3.8 ± 0.6 |  |
| C.COC(=O)C(S)CN | 80.5 ± 0.7 | -6.3 ± 0.6 | loss of methane |

CCN1[BH2-][NH+]1C.CSN1C2=CC21

| product | barrier (kcal/mol) | reaction energy (kcal/mol) | kind |
|---|---|---|---|
| CSN1C=CC1CCN1[BH2-][NH+]1C | 15.8 ± 0.8 | -73.8 ± 0.9 |  |

C=N[C@H]1C[C@H]2C[C@@]2(N)C1

| product | barrier (kcal/mol) | reaction energy (kcal/mol) | kind |
|---|---|---|---|
| C=N[C@@H]1C=C(N)[C@H](C)C1 | 71.5 ± 2.1 | -13.7 ± 0.6 |  |
| C=NC1C=CC[C-]([NH3+])C1 | 75.5 ± 0.6 | 50.5 ± 0.6 |  |
| C=NC1CCCC(=N)C1 | 82.1 ± 0.6 | -19.4 ± 0.6 |  |
| C=NC1CCC=C(N)C1 | 89.6 ± 0.6 | -16.7 ± 0.6 |  |